Calculated reactions, lowest barriers found (gas phase, no zero-point energy; relative to separate molecules; products apart, ions in contact; closed-shell steps only; machine-learned potential)

From CCC(O)(CCl)CCCl

| product | reaction energy (kJ/mol) | barrier (kJ/mol) |
|---|---|---|
| C=CC(O)(CC)CCl.Cl | 78 ± 3 | 258 ± 3 |
| CC/C(=C\Cl)CCCl.O | 60 ± 3 | 299 ± 3 |
| C/C=C(\CCl)CCCl.O | 63 ± 3 | 314 ± 3 |
| CCC(=O)CCl.CCCl | 49 ± 3 | 368 ± 3 |
| CCC(=O)CCCl.CCl | 44 ± 3 | 379 ± 3 |
| CC.O=C(CCl)CCCl | 55 ± 3 | 380 ± 3 |

From C#C/C(=C/Cl)C(C)=S

| product | reaction energy (kJ/mol) | barrier (kJ/mol) |
|---|---|---|
| C#C/C(=C/Cl)C(=C)S | 9 ± 2 | 242 ± 2 |
| C[C@@]12C=C=C1[C@@H](Cl)S2 | 301 ± 9 | 370 ± 9 |

From C1NNCON1.N=N/C(Br)=C/O

| product | reaction energy (kJ/mol) | barrier (kJ/mol) |
|---|---|---|
| N/N=C(/Br)[C@@H](O)[C@@H]1NNCNO1 | -93 ± 4 | 189 ± 4 |
| N/N=C(/Br)[C@@H](O)[C@@H]1NNCON1 | -93 ± 4 | 198 ± 4 |

From C/C(F)=C1\ON1C

| product | reaction energy (kJ/mol) | barrier (kJ/mol) |
|---|---|---|
| CN1C(=O)C1(C)F | -213 ± 2 | 44 ± 9 |
| C=C(F)[C-]1O[NH+]1C | 158 ± 2 | 334 ± 2 |

From CC1(S)OOO1.S=NC1C[SiH2]1

| product | reaction energy (kJ/mol) | barrier (kJ/mol) |
|---|---|---|
| CC([O-])(S)OO[SiH2]CC=[N+]=S | -387 ± 9 | 21 ± 9 |
| CC(=O)OO[SiH2]CC=[N+]=S.[SH-] | -454 ± 9 | 34 ± 9 |

From CC(=O)CNN

| product | reaction energy (kJ/mol) | barrier (kJ/mol) |
|---|---|---|
| C=C(C)O.N=N | 115 ± 2 | 188 ± 2 |
| CC1(O)CNN1 | 60 ± 2 | 224 ± 2 |
| C/C(O)=C/NN | 33 ± 2 | 232 ± 2 |
| C=N.CC(N)=O | -65 ± 2 | 265 ± 2 |
| C/C(O)=C\NN | 59 ± 2 | 294 ± 2 |
| C=C(O)CNN | 52 ± 2 | 305 ± 2 |